Computed activation energies (gas phase, electronic energies; relative to separate molecules; ±3 kJ/mol)

Start: CN1NC1=O.N/N=C(/N)CCl

| product | barrier (kJ/mol) | kind |
|---|---|---|
| CN1N=C1[O-].NNC(=[NH2+])CCl | 10 | hydrogen transfer between molecules |
| CNNC(=O)N/N=C(/N)CCl | 99 |  |
| CN1N[C@@]1(O)[C@@](N)(CCl)N=N | 107 | addition |
| CN1NC1(O)N/C(CCl)=N/N | 135 | addition |